Computed activation energies (gas phase, no zero-point energy; closed-shell steps only; from a machine-learned potential, ±3 kJ/mol)

Reactions of COCC(=[NH2+])CCCO
* C=CCC(=[NH2+])COC.O, barrier 317 kJ/mol
* C.[NH2+]=C(C=O)CCCO, barrier 382 kJ/mol
* COC/C([NH3+])=C\CCO, barrier 388 kJ/mol
* COC/[NH+]=C/CCCO, barrier 446 kJ/mol

Reactions of COC(N)OC(=O)OCO
* C=O.COC(N)OC(=O)O, barrier 100 kJ/mol
* CO.N=COC(=O)OCO, barrier 260 kJ/mol

Reactions of [NH2+]=CCC(F)(F)F
* F.[NH2+]=CC=C(F)F, barrier 244 kJ/mol
* F.N=CC[C+](F)F, barrier 323 kJ/mol
* [H][H].[NH2+]=C=CC(F)(F)F, barrier 363 kJ/mol

Reactions of CC(=C=O)C(=O)[C@H]1C[C@@]1(N)Cl
* CC(=C=O)C(=O)C1CC1=N.Cl, barrier 160 kJ/mol
* CC(=C=O)/C(O)=C1\CC1(N)Cl, barrier 283 kJ/mol
* C[C@H]1C(=O)[C@H]2[C@@H](C1=O)[C@@]2(N)Cl, barrier 286 kJ/mol
* CC=C=O.NC1(Cl)CC1=C=O, barrier 338 kJ/mol
* C=C=C=O.N[C@@]1(Cl)C[C@@H]1C=O, barrier 405 kJ/mol